Computed reactions and their energies (gas phase, electronic energies; products apart; from a machine-learned potential, ±0.6 kcal/mol)

Reactions of C=C/C(=C/C)C(O)NC

| product | reaction energy (kcal/mol) |
|---|---|
| C=C/C(C=O)=C/C.CN | 11.4 |
| C=C/C(=C\O)CC.C=N | 17.2 |
| C/C=C1/[C@H](C)O[C@@H]1NC | 4.7 |

Reactions of N/N=C1/OCNC1N

| product | reaction energy (kcal/mol) |
|---|---|
| C=NC(N)/C(O)=N\N | 6.0 |
| N.N/N=C1\C=NCO1 | 10.4 |
| N=CNCO/[C-]=N/[NH3+] | 53.7 |
| N=C/C(=N\N)OCN | 8.2 |